Computed reactant, transition state and product (gas phase, no zero-point energy; machine-learned potential, ±0.5 kcal/mol)

C/C=C(Br)/C(C)=N/N → CC1=C(Br)C(C)N1N (ring closure (ring of 4))

17
reactant, positions in Å
C 0.3 -2.6 1.7
C 0.1 -1.5 0.7
C 0.2 -0.2 0.8
Br 0.7 0.6 2.4
C 0.0 0.7 -0.4
C -0.8 2.0 -0.2
N 0.5 0.4 -1.5
N 0.3 1.2 -2.6
H 0.7 -2.1 2.7
H 1.0 -3.3 1.4
H -0.6 -3.1 2.0
H -0.2 -1.9 -0.3
H -0.2 2.9 -0.3
H -1.6 2.0 -0.9
H -1.2 2.0 0.8
H 1.0 1.0 -3.3
H 0.2 2.1 -2.4

17
transition state, 39.9 kcal/mol above the reactant
C 0.6 -2.4 1.1
C -0.2 -1.2 0.5
C -0.3 0.0 1.1
Br -0.4 0.4 3.0
C -0.0 0.9 0.1
C -0.3 2.4 -0.1
N 0.5 0.1 -0.8
N 0.1 0.2 -2.1
H 1.2 -2.1 1.9
H 1.1 -2.9 0.3
H -0.1 -3.1 1.5
H -0.9 -1.5 -0.3
H 0.4 2.8 -0.7
H -1.3 2.5 -0.6
H -0.4 2.8 0.9
H 0.8 0.2 -2.8
H -0.5 1.1 -2.3

17
product, 19.4 kcal/mol relative to the reactant
C 0.8 -2.2 0.7
C -0.2 -1.1 0.3
C -0.5 0.1 1.2
Br -0.9 0.2 3.0
C -0.1 0.9 0.2
C 0.1 2.4 0.0
N 0.3 -0.1 -0.7
N -0.4 -0.1 -2.0
H 1.7 -1.7 1.1
H 1.0 -2.8 -0.1
H 0.4 -2.7 1.6
H -1.1 -1.6 -0.1
H 1.2 2.6 -0.1
H -0.4 2.7 -0.8
H -0.2 2.9 0.9
H 0.2 0.4 -2.6
H -1.3 0.4 -1.9

Bond lengths, start to saddle to product (Å; atoms in order): C2–N7 2.91, 2.01, 1.51


CC/C(Cl)=C/CCl → C=CC(Cl)(Cl)CC ([1,3] shift of a group)

15
reactant, positions in Å
C 0.8 2.0 -1.0
C 1.2 0.6 -0.6
C 0.2 -0.0 0.4
Cl 0.1 0.7 1.9
C -0.5 -1.1 0.1
C -1.5 -1.7 1.0
Cl -0.9 -3.3 1.6
H 0.8 2.7 -0.1
H 1.5 2.4 -1.7
H -0.2 2.0 -1.4
H 2.2 0.6 -0.1
H 1.2 -0.0 -1.4
H -0.4 -1.5 -0.9
H -1.7 -1.1 1.9
H -2.5 -2.0 0.5

15
transition state, 52.5 kcal/mol above the reactant
C 1.0 1.8 -1.0
C 1.2 0.4 -0.4
C 0.0 -0.0 0.5
Cl -0.0 0.7 2.0
C -1.1 -0.7 -0.0
C -1.9 -1.4 0.9
Cl 0.5 -2.5 1.5
H 0.9 2.5 -0.2
H 1.8 2.0 -1.6
H 0.1 1.8 -1.6
H 2.1 0.3 0.2
H 1.3 -0.4 -1.2
H -1.0 -1.0 -1.1
H -1.9 -1.2 1.9
H -2.6 -2.1 0.5

15
product, 3.8 kcal/mol relative to the reactant
C 0.7 1.5 -0.8
C 1.3 0.2 -0.3
C 0.4 -0.6 0.7
Cl 0.2 0.3 2.2
C -0.9 -1.0 0.1
C -2.1 -0.7 0.5
Cl 1.3 -2.1 1.1
H 0.5 2.2 0.1
H 1.3 2.0 -1.5
H -0.3 1.3 -1.2
H 2.3 0.4 0.2
H 1.5 -0.5 -1.2
H -0.8 -1.6 -0.8
H -2.2 -0.1 1.4
H -3.0 -1.0 -0.0

Changing bonds at start, saddle and product (Å; atoms numbered as listed): C6–Cl7 1.80, 2.75, 3.74; C3–Cl7 3.67, 2.77, 1.80


C#CC[CH+]C1CC1 → C#CC[C@@H]1C[C@H]1[CH2+] ([1,3] shift of a group)

16
reactant, positions in Å
C 1.1 -1.6 -0.6
C 0.4 -2.2 0.4
C 0.6 -0.6 0.5
C -0.5 0.1 0.2
C -0.8 1.5 0.7
C -0.8 2.4 -0.5
C -0.8 3.0 -1.5
H 0.7 -1.5 -1.6
H 2.2 -1.6 -0.6
H -0.6 -2.5 0.3
H 0.9 -2.7 1.3
H 1.3 -0.2 1.2
H -1.2 -0.3 -0.5
H -0.0 1.8 1.4
H -1.8 1.5 1.2
H -0.8 3.7 -2.3

16
transition state, 6.5 kcal/mol above the reactant
C 1.3 -1.5 -1.2
C -0.1 -1.5 0.6
C 0.9 -0.5 -0.3
C -0.6 -0.2 -0.0
C -0.9 1.0 0.8
C -0.7 2.2 0.1
C -0.5 3.2 -0.5
H 0.6 -2.0 -1.8
H 2.3 -1.8 -1.2
H -0.4 -2.5 0.1
H 0.3 -1.5 1.6
H 1.6 0.1 0.3
H -1.2 -0.4 -0.9
H -0.2 0.9 1.7
H -1.9 0.9 1.2
H -0.4 4.1 -1.1

16
product, 2.2 kcal/mol relative to the reactant
C 1.1 -1.0 -1.3
C -0.2 -1.6 0.8
C 1.0 -0.9 0.0
C -0.7 -0.4 0.2
C -0.8 0.9 0.8
C -0.5 2.0 -0.1
C -0.2 2.9 -0.8
H 0.5 -1.6 -1.9
H 2.0 -0.5 -1.8
H -0.4 -2.6 0.4
H -0.0 -1.6 1.9
H 1.6 -0.3 0.6
H -1.2 -0.5 -0.8
H -0.2 1.0 1.7
H -1.9 1.0 1.1
H -0.0 3.7 -1.5

Bond lengths, start to saddle to product (Å; atoms in order): C1–C2 1.42, 2.22, 2.54; C2–C4 2.53, 1.47, 1.44